Easiest reactions found, calculated (gas phase, no zero-point energy; products apart; closed-shell steps only; from a machine-learned potential)

Start: CCCc1cccs1

| product | barrier (kcal/mol) | reaction energy (kcal/mol) |
|---|---|---|
| C=C.C=C1CC=CS1 | 70.1 ± 0.6 | 46.7 ± 0.6 |
| C1=CC2(CCC2)SC1 | 86.9 ± 0.6 | 25.0 ± 0.6 |
| C[C@@H]1C[C@]12C=CCS2 | 88.1 ± 0.6 | 28.8 ± 0.6 |
| CC/C=C1\C=CCS1 | 97.4 ± 0.6 | 16.1 ± 0.6 |
| CC/C=C1/C=CCS1 | 99.3 ± 0.6 | 14.4 ± 0.6 |
| C=C=CC(=S)CCC | 106.8 ± 0.6 | 44.1 ± 0.6 |


Start: CC(=O)CCCCl

| product | barrier (kcal/mol) | reaction energy (kcal/mol) |
|---|---|---|
| C=CCC(C)=O.Cl | 60.6 ± 0.5 | 21.0 ± 0.5 |
| C=C(C)O.C=CCl | 65.2 ± 0.5 | 37.4 ± 0.5 |
| C=C(O)CCCCl | 69.3 ± 0.5 | 11.7 ± 0.5 |
| C/C(O)=C\CCCl | 69.7 ± 0.5 | 12.1 ± 0.5 |
| C/C(O)=C/CCCl | 73.1 ± 0.5 | 10.5 ± 0.5 |
| C=CCCl.CC=O | 83.0 ± 0.5 | 32.6 ± 0.5 |
| C=CCCl.C[C]O | 88.2 ± 0.5 | 83.5 ± 0.5 |
| C.O=C=CCCCl | 89.6 ± 0.5 | 28.1 ± 0.5 |
| C=C=O.CCCCl | 92.7 ± 0.5 | 28.9 ± 0.5 |
| C=CC(C)=O.CCl | 93.7 ± 2.1 | 25.9 ± 0.5 |
| C[C@@]1(O)CC[C@H]1Cl | 93.7 ± 0.5 | 14.5 ± 0.5 |


Start: C=CCCCC(C)(C)C

| product | barrier (kcal/mol) | reaction energy (kcal/mol) |
|---|---|---|
| CC(C)(C)C1CCCC1 | 106.3 ± 0.4 | -15.4 ± 0.4 |


Start: CCCc1ccco1

| product | barrier (kcal/mol) | reaction energy (kcal/mol) |
|---|---|---|
| C=C.C=C1CC=CO1 | 69.9 ± 0.3 | 43.9 ± 0.3 |
| C1=CC2(CCC2)OC1 | 79.5 ± 0.3 | 24.4 ± 0.3 |
| C[C@@H]1C[C@]12C=CCO2 | 83.2 ± 0.3 | 30.3 ± 0.3 |
| CCC=C=C/C=C\O | 83.9 ± 0.3 | 35.2 ± 0.3 |
| CC/C=C1/C=CCO1 | 88.2 ± 0.3 | 14.5 ± 0.3 |
| CC/C=C/C=C\C=O | 89.1 ± 0.3 | 16.4 ± 0.4 |
| CCCC=C=CC=O | 91.0 ± 0.3 | 29.9 ± 0.4 |
| C=C=CC(=O)CCC | 91.3 ± 0.3 | 25.8 ± 0.3 |
| CCCC1=CC1C=O | 91.6 ± 2.1 | 47.1 ± 0.3 |
| CCC=C=CCC=O | 108.4 ± 0.3 | 34.0 ± 0.3 |


Start: C=C(C)CCCCC(C)=O

| product | barrier (kcal/mol) | reaction energy (kcal/mol) |
|---|---|---|
| CC1=CCCCC(C)(O)C1 | 44.7 ± 0.4 | -6.8 ± 0.4 |


Start: C/C=C1/O[C@@H](Br)C[C@]2(C)CN12

| product | barrier (kcal/mol) | reaction energy (kcal/mol) |
|---|---|---|
| C=CC1=NC(C)(C)CC(Br)O1 | 55.3 ± 0.8 | -26.1 ± 0.8 |
| C[C@@H]1C[C@@]2(C)C[C@H](Br)OC1=N2 | 73.5 ± 2.2 | 22.6 ± 0.8 |


Start: CC(=O)OCCCN=[N+]=[N-]

| product | barrier (kcal/mol) | reaction energy (kcal/mol) |
|---|---|---|
| CC(=O)OCCC=N.N#N | 41.4 ± 2.1 | -52.0 ± 0.7 |
| C=CCOC(C)=O.[N-]=[N+]=N | 47.0 ± 0.7 | 19.8 ± 0.7 |
| C=CCN=[N+]=[N-].CC(=O)O | 54.1 ± 0.7 | 15.7 ± 0.7 |
| CC(=O)OCC/C=N/N=N | 58.9 ± 0.7 | 10.4 ± 0.7 |
| CC(=O)OCC/C=N\N=N | 63.0 ± 0.7 | 12.8 ± 0.7 |


Start: C=C1C[C@@](BC)(N=S)[C@H]1S

| product | barrier (kcal/mol) | reaction energy (kcal/mol) |
|---|---|---|
| C=C(C=S)C/C(BC)=N/S | 14.9 ± 2.1 | -21.5 ± 2.1 |